[1,3] shift of a group: 10 computed examples (electronic energies, gas phase; closed-shell steps only)

barrier, reaction energy in kcal/mol
- COC(C)(P)C=O → CO/C(C)=C/OP: 48.5 ± 0.5, 1.4 ± 0.5
- CCCC(=O)[SiH](C)OC → C=C(OCC)[SiH](C)OC: 84.4 ± 0.7, 11.6 ± 0.6
- C=C1CC=C2C[C@H](O)[C@@H]1C2=S → C=C1C[C@@H]2C(=C)C(=S)[C@H]1[C@@H]2O: 41.8 ± 2.1, -28.9 ± 0.8
- C=N/C(O)=N/C → CN=C=NCO: 61.5 ± 0.4, 5.9 ± 0.4
- N[C@H]1C=C[C@H]2CN12 → N[C@H]1[C@H]2C=CCN12: 40.9 ± 2.1, 0.3 ± 0.5
- CC(C)/C(Cl)=C/CO → C=CC(O)(Cl)C(C)C: 69.6 ± 0.6, -4.1 ± 0.6
- CC1(C(N)=S)CP1F → CC1=C(N)SP(F)C1: 18.1 ± 0.6, -15.6 ± 0.6
- CC1(C=O)C=N1 → Cc1cocn1: 46.7 ± 0.4, -42.9 ± 0.4
- COC=C=C(C)C(=O)N=C=O → C/C(C=O)=C(/C)C(=O)N=C=O: 72.8 ± 2.1, -28.7 ± 0.8
- Nc1noc(=O)o1 → NC(=O)N1OC1=O: 47.0 ± 0.5, 23.4 ± 0.5